Isomers, calculated energies in eV (gas phase, electronic energies; best shapes found; from a machine-learned potential, ±0.02 eV)

isomer,energy
C=C/C(=N/CC)OC#N,0.00
CCNC#CCN=C=O,0.05
C=C=C(NCC)OC#N,1.05
C#C/C(=[NH+]/CC)C(=N)[O-],1.38

---

isomer,energy
CC(=S)C(=O)C=N,0.00
C=C(S)C(=O)C=N,0.07
NC1CC(=S)C1=O,0.35
CC1(S)N=CC1=O,0.36
C=C1SC1(O)C=N,0.53
N=C/C(O)=C1\CS1,0.57
C=C(S)C(O)=C=N,0.98
N=CC1(O)CC1=S,1.20